Computed reactant, transition state and product (gas phase, electronic energies; machine-learned potential, ±2 kJ/mol)

C/C(Br)=C(\F)CO → C[C@@H](Br)[C@]1(F)CO1

13
reactant, positions in Å
C 0.65 -0.52 1.96
C 0.66 -0.12 0.53
Br 2.33 0.51 -0.11
C -0.38 -0.17 -0.30
F -1.56 -0.60 0.21
C -0.48 0.20 -1.74
O -1.24 1.38 -1.93
H -0.35 -0.82 2.26
H 1.33 -1.35 2.13
H 0.98 0.31 2.59
H -1.02 -0.59 -2.26
H 0.51 0.28 -2.17
H -0.74 2.12 -1.56

13
transition state, 305 kJ/mol above the reactant
C -0.58 -0.31 -1.80
C 0.29 -0.07 -0.60
Br 2.12 0.38 -1.03
C -0.21 0.63 0.53
F -1.45 1.04 0.55
C 0.47 0.43 1.82
O -0.00 -0.91 1.73
H -0.67 0.58 -2.42
H -1.58 -0.60 -1.47
H -0.17 -1.11 -2.40
H 0.01 0.98 2.64
H 1.55 0.55 1.79
H 0.31 -0.98 0.40

13
product, 14 kJ/mol relative to the reactant
C -0.62 -0.57 -1.60
C 0.44 -0.20 -0.58
Br 1.83 0.90 -1.39
C -0.14 0.53 0.59
F -0.83 1.63 0.23
C 0.40 0.48 1.94
O -0.79 -0.26 1.53
H -1.10 0.32 -2.00
H -1.37 -1.19 -1.12
H -0.17 -1.12 -2.42
H 0.19 1.31 2.60
H 1.26 -0.13 2.16
H 0.96 -1.08 -0.21

Changing bonds at start, saddle and product (Å; atoms numbered as listed): O7-H13 0.96, 1.37, 2.59; C2-H13 3.36, 1.36, 1.09; C4-O7 2.41, 1.97, 1.39


CC1=C=CC[SiH2]C1N → CC1=[C-][C@@H]2C[SiH2][C@H]1[NH2+]2 (ring closure (ring of 5))

19
reactant, positions in Å
C -1.60 -1.79 -0.60
C -0.70 -0.88 0.17
C -1.06 0.05 1.04
C -0.69 1.28 1.36
C -0.17 2.12 0.21
Si 0.85 0.97 -0.92
C 0.78 -0.80 -0.21
N 1.67 -0.86 0.96
H -1.46 -1.64 -1.67
H -1.36 -2.84 -0.40
H -2.64 -1.62 -0.36
H -0.61 1.64 2.38
H -0.97 2.57 -0.37
H 0.45 2.94 0.59
H 2.26 1.43 -1.00
H 0.29 0.95 -2.29
H 0.98 -1.57 -0.96
H 2.63 -0.82 0.66
H 1.54 -1.73 1.45

19
transition state, 116 kJ/mol above the reactant
C -1.58 -1.81 -0.87
C -0.82 -0.88 0.02
C -1.29 0.03 0.89
C -0.18 0.83 1.35
C 0.21 1.90 0.33
Si 0.76 0.87 -1.16
C 0.70 -0.77 -0.19
N 1.15 -0.30 1.15
H -1.43 -1.57 -1.93
H -1.28 -2.85 -0.73
H -2.65 -1.72 -0.65
H -0.09 1.10 2.40
H -0.66 2.51 0.12
H 1.01 2.56 0.69
H 2.12 1.28 -1.59
H -0.13 0.83 -2.33
H 1.22 -1.67 -0.52
H 2.09 0.08 1.18
H 1.03 -1.02 1.85

19
product, 113 kJ/mol relative to the reactant
C -1.58 -1.81 -0.88
C -0.81 -0.89 0.01
C -1.29 0.01 0.91
C -0.09 0.78 1.36
C 0.24 1.88 0.33
Si 0.76 0.87 -1.18
C 0.70 -0.76 -0.20
N 1.09 -0.26 1.16
H -1.44 -1.56 -1.94
H -1.28 -2.85 -0.75
H -2.64 -1.72 -0.65
H -0.05 1.10 2.39
H -0.66 2.47 0.16
H 1.03 2.56 0.67
H 2.11 1.28 -1.64
H -0.14 0.82 -2.34
H 1.27 -1.65 -0.48
H 2.03 0.12 1.23
H 0.95 -1.00 1.85

Bond lengths, start to saddle to product (Å; atoms in order): C4-N8 3.21, 1.75, 1.59


CC(Cl)C(N)=C(O)O → C/C=C(/N)C(=O)O.Cl (loss of hydrogen chloride)

16
reactant, positions in Å
C 0.94 1.69 0.21
C 0.40 0.46 0.93
Cl -0.91 1.03 2.08
C -0.08 -0.63 0.03
N 0.65 -1.87 -0.07
C -1.17 -0.54 -0.74
O -1.54 -1.51 -1.59
O -2.04 0.47 -0.78
H 1.28 2.44 0.91
H 1.79 1.39 -0.41
H 0.18 2.12 -0.44
H 1.16 0.06 1.60
H 0.64 -2.39 0.79
H 1.61 -1.74 -0.35
H -0.84 -2.18 -1.50
H -1.96 0.97 0.05

16
transition state, 48 kJ/mol above the reactant
C 0.84 1.79 0.04
C 0.70 0.41 0.60
Cl -1.09 1.07 2.14
C 0.14 -0.66 -0.07
N 0.56 -2.02 0.05
C -1.08 -0.51 -0.76
O -1.53 -1.47 -1.53
O -1.86 0.49 -0.59
H 0.91 2.52 0.84
H 1.77 1.81 -0.53
H 0.03 2.06 -0.62
H 1.45 0.15 1.34
H 0.20 -2.47 0.89
H 1.57 -2.11 0.05
H -0.84 -2.16 -1.49
H -1.67 0.88 0.35

16
product, -51 kJ/mol relative to the reactant
C 0.91 1.73 -0.04
C 1.07 0.27 0.22
Cl -1.85 1.62 2.31
C 0.23 -0.72 -0.07
N 0.56 -2.10 0.05
C -1.10 -0.51 -0.72
O -1.50 -1.54 -1.49
O -1.79 0.47 -0.60
H 0.82 2.27 0.90
H 1.79 2.11 -0.55
H 0.03 1.95 -0.64
H 2.02 -0.02 0.67
H 0.02 -2.57 0.77
H 1.54 -2.23 0.25
H -0.80 -2.21 -1.43
H -1.84 1.25 1.07

Changing bonds at start, saddle and product (Å; atoms numbered as listed): C2-Cl3 1.84, 2.45, 3.84; O8-H16 0.97, 1.03, 1.85; Cl3-H16 2.28, 1.89, 1.30